Computed reactions and their energies (electronic energies, gas phase; products apart; closed-shell steps only; ±0.5 kcal/mol)

{
 "reactant": "CNC1=C=CC1=C=O",
 "reactions_kcal_mol": [
  {
   "product": "C#CC(=C=C=O)NC",
   "reaction_energy": -44.1,
   "type": "ring opening"
  },
  {
   "product": "CNC#CC=C=C=O",
   "reaction_energy": -30.1,
   "type": "ring opening"
  },
  {
   "product": "C/N=C1/C=CC1=C=O",
   "reaction_energy": -52.2,
   "type": "[1,3] hydrogen shift"
  }
 ]
}

{
 "reactant": "CC[C@]1(C)C[C@@H](NC)O[C@@H]1C",
 "reactions_kcal_mol": [
  {
   "product": "CCC(C)(C)C(C)O/C=N/C",
   "reaction_energy": 5.6
  }
 ]
}

{
 "reactant": "OC[C@H]1CC[C@H]1Oc1ccccc1",
 "reactions_kcal_mol": [
  {
   "product": "C=O.c1ccc(OC2CCC2)cc1",
   "reaction_energy": 20.8,
   "type": "loss of formaldehyde"
  }
 ]
}

{
 "reactant": "COc1ccc(C2CCC2)cc1",
 "reactions_kcal_mol": [
  {
   "product": "C=C(CC)c1ccc(OC)cc1",
   "reaction_energy": -7.1
  },
  {
   "product": "C=CC(C)c1ccc(OC)cc1",
   "reaction_energy": -3.7
  },
  {
   "product": "C1=C[C@@]2(C=C[C@H]1C1CCC1)CO2",
   "reaction_energy": 35.5
  },
  {
   "product": "C=O.c1ccc(C2CCC2)cc1",
   "reaction_energy": 12.8,
   "type": "loss of formaldehyde"
  }
 ]
}

{
 "reactant": "C[C@H](F)[C@@H]1CCN1C",
 "reactions_kcal_mol": [
  {
   "product": "C=CC1CCN1C.F",
   "reaction_energy": 17.0,
   "type": "loss of hydrogen fluoride"
  },
  {
   "product": "C/C=C1\\CCN1C.F",
   "reaction_energy": 11.9,
   "type": "loss of hydrogen fluoride"
  },
  {
   "product": "C/N=C/C(C)F.C=C",
   "reaction_energy": 15.8,
   "type": "retro-[2+2] cycloaddition"
  },
  {
   "product": "C[C@H]1CCN(C)[C@@H]1F",
   "reaction_energy": -23.4
  }
 ]
}

{
 "reactant": "C[C@H](F)[C@@H](Cl)CCl",
 "reactions_kcal_mol": [
  {
   "product": "C[C@@H](Cl)[C@H](F)CCl",
   "reaction_energy": 0.7
  },
  {
   "product": "C=CC(Cl)CCl.F",
   "reaction_energy": 16.6,
   "type": "loss of hydrogen fluoride"
  },
  {
   "product": "CC(F)/C=C/Cl.Cl",
   "reaction_energy": 20.0,
   "type": "loss of hydrogen chloride"
  },
  {
   "product": "C=C(Cl)C(C)F.Cl",
   "reaction_energy": 18.5,
   "type": "loss of hydrogen chloride"
  },
  {
   "product": "CC(F)/C=C\\Cl.Cl",
   "reaction_energy": 19.8,
   "type": "loss of hydrogen chloride"
  },
  {
   "product": "C/C(F)=C\\CCl.Cl",
   "reaction_energy": 18.0,
   "type": "loss of hydrogen chloride"
  },
  {
   "product": "CC(F)CC(Cl)Cl",
   "reaction_energy": 2.8
  }
 ]
}